Easiest reactions found, calculated (gas phase, no zero-point energy; relative to separate molecules; products apart, ions in contact; closed-shell steps only)

Reactions of CN1[C@@H](S)CC(C)(C)[C@H]1F
→ C[NH+]1C([S-])CC(C)(C)C1F: Ea = 32 ± 1 kcal/mol, energy change +23 ± 1 kcal/mol  ([1,3] hydrogen shift)
→ CN(C=S)C(F)C(C)(C)C: Ea = 78 ± 1 kcal/mol, energy change +2 ± 1 kcal/mol
→ C[NH+]1C=CC(C)(C)C1F.[SH-]: Ea = 82 ± 1 kcal/mol, energy change +68 ± 1 kcal/mol
→ CC1(C)CC=NC1F.CS: Ea = 93 ± 1 kcal/mol, energy change +16 ± 1 kcal/mol  (loss of methanethiol)

---

Reactions of Cc1c[nH]nc1Cl
→ Cc1cn[nH]c1Cl: Ea = 50 ± 1 kcal/mol, energy change +2 ± 1 kcal/mol  ([1,5] hydrogen shift)
→ CC1=C(Cl)N=NC1: Ea = 54 ± 1 kcal/mol, energy change +25 ± 1 kcal/mol  ([1,5] hydrogen shift)
→ CC1=[C-][NH2+]N=C1Cl: Ea = 88 ± 1 kcal/mol, energy change +68 ± 1 kcal/mol  ([1,2] hydrogen shift)
→ C=C=CN/N=C/Cl: Ea = 135 ± 2 kcal/mol, energy change +65 ± 1 kcal/mol

---

Reactions of CO[C@@]12CCN[C@@](C)(CO1)C2
→ CO[C@]12[CH-][C@](C)(CO1)[NH2+]CC2: Ea = 73 ± 1 kcal/mol, energy change +69 ± 1 kcal/mol  (hydrogen shift)
→ COC1(CCN)CC(C)=CO1: Ea = 74 ± 1 kcal/mol, energy change +10 ± 1 kcal/mol
→ C=C1COC(CCN)(OC)C1: Ea = 77 ± 1 kcal/mol, energy change +16 ± 1 kcal/mol
→ CC12COC(=CCN1)C2.CO: Ea = 87 ± 1 kcal/mol, energy change +63 ± 1 kcal/mol  (loss of methanol)
→ CC12C=C(CCN1)OC2.CO: Ea = 87 ± 1 kcal/mol, energy change +63 ± 1 kcal/mol  (loss of methanol)
→ COC1(OC)C=C(C)NCC1: Ea = 99 ± 1 kcal/mol, energy change +13 ± 1 kcal/mol
→ COC1(OC)CCN=C(C)C1: Ea = 102 ± 1 kcal/mol, energy change +8 ± 1 kcal/mol
→ C=N[C@@]1(C)CO[C@](C)(OC)C1: Ea = 112 ± 1 kcal/mol, energy change +14 ± 1 kcal/mol

---

Reactions of CC1(N)C=C1O
→ C/C(N)=C\[C]O: Ea = 18 ± 1 kcal/mol, energy change -6 ± 1 kcal/mol  (ring opening)
→ C/C(N)=C/[C]O: Ea = 27 ± 1 kcal/mol, energy change -7 ± 1 kcal/mol  (ring opening)
→ CC1=CC1=O.N: Ea = 34 ± 1 kcal/mol, energy change -4 ± 1 kcal/mol  (loss of ammonia)
→ CC(N)C=C=O: Ea = 61 ± 1 kcal/mol, energy change -38 ± 1 kcal/mol

---

Reactions of CC(=S)C1NS1.CNC(C)CBr
→ C[C@@H](SN(C)[C@@H](C)CBr)[C@@H]1NS1: Ea = 44 ± 1 kcal/mol, energy change -8 ± 1 kcal/mol  (addition)

---

Reactions of C=C1C[C@@H]2S[C@H]12.NC1CCC=N1
→ NC1=N[C@H](C[C@H]2C[C@@H]3S[C@H]23)CC1: Ea = 32 ± 1 kcal/mol, energy change -37 ± 1 kcal/mol  (addition)
→ C[C@@]1(N[C@@H]2CCC=N2)C[C@@H]2S[C@@H]21: Ea = 54 ± 1 kcal/mol, energy change -24 ± 1 kcal/mol  (addition)
→ C[C@@]1([C@@H]2CC=N[C@@H]2N)C[C@@H]2S[C@@H]21: Ea = 89 ± 1 kcal/mol, energy change -26 ± 1 kcal/mol  (addition)

---

Reactions of NN1CC(O)N=C1CO
→ N=C(CO)N(N)CC=O: Ea = 45 ± 1 kcal/mol, energy change +10 ± 1 kcal/mol
→ N.OCC1=NCC(O)=N1: Ea = 65 ± 2 kcal/mol, energy change -21 ± 1 kcal/mol  (loss of ammonia)
→ OC[C@@]12N[C@@H](O)CN1N2: Ea = 72 ± 1 kcal/mol, energy change +17 ± 1 kcal/mol
→ C/C(O)=N\C(CO)=N\N: Ea = 79 ± 1 kcal/mol, energy change -2 ± 1 kcal/mol

---

Reactions of CC1(C)NNCO1
→ C=O.CC(C)=[NH+][NH-]: Ea = 41 ± 1 kcal/mol, energy change +44 ± 1 kcal/mol  (retro-[3+2] cycloaddition)
→ C=C(C)NNCO: Ea = 61 ± 1 kcal/mol, energy change +15 ± 1 kcal/mol
→ C=NNC(C)(C)O: Ea = 72 ± 1 kcal/mol, energy change +2 ± 1 kcal/mol
→ C=C(C)OCNN: Ea = 75 ± 1 kcal/mol, energy change +18 ± 1 kcal/mol
→ C.CC1=NNCO1: Ea = 96 ± 1 kcal/mol, energy change +8 ± 1 kcal/mol  (loss of methane)